Calculated reactions and barriers (gas phase, no zero-point energy; reactants and products apart; closed-shell steps only; from a machine-learned potential)

FC[CH:1]1C=C[CH2:4][CH2:3][CH2:2]1>>FC/[CH:1]=C/C=[CH2:4].[CH2:2]=[CH2:3]
broken C1–C2, C3–C4
barrier 67.5 ± 0.6 kcal/mol   ΔE = +45.0 ± 0.6 kcal/mol

F[CH2:3][CH:1]1C=C[CH2:2]CC1>>C1=[CH:1]CC[CH:2]=C1.F[CH3:3]
broken C1–C3, C2–H4; formed C3–H4
barrier 83.5 ± 0.6 kcal/mol   ΔE = +24.3 ± 0.6 kcal/mol

C1=C[CH2:1]CCC1[CH2:2][F:3]>>C1=C[C@@H:1]2CC[C@H]1[CH2:2]2.[FH:3]
broken C1–H4, C2–F3; formed C1–C2, F3–H4
barrier 92.1 ± 0.6 kcal/mol   ΔE = +9.4 ± 0.6 kcal/mol

C/C(=C\N)C1=C[CH2:1][CH:2]1F>>CC(=C\N)/C(C=[CH2:1])=[CH:2]\F
broken C1–C2
barrier 33.8 ± 0.7 kcal/mol   ΔE = -1.1 ± 0.6 kcal/mol

C/C(=C\[NH2:1])C1=[CH:2]CC1F>>C/C(C=[NH:1])=C1\C(F)C[CH2:2]1
broken N1–H3; formed C2–H3
barrier 79.4 ± 0.6 kcal/mol   ΔE = -1.6 ± 0.6 kcal/mol

C/C(C1=C[CH2:2]C1F)=[CH:1]\N>>C/C(=C1\C=[CH:2]C1F)[CH2:1]N
broken C2–H3; formed C1–H3
barrier 86.3 ± 0.7 kcal/mol   ΔE = +11.0 ± 0.6 kcal/mol

C/C(=C\N)[C:1]1=[CH:2][CH2:3]C1F>>C/C(=C\N)[C@:1]12[C@H](F)[C@H:3]1[CH2:2]2
broken C3–H4; formed C1–C3, C2–H4
barrier 88.2 ± 0.6 kcal/mol   ΔE = +23.1 ± 0.6 kcal/mol

CC1=[C:1](C)[CH2:2]C(N)=C1F>>CC1=C(F)C(N)=[CH:2][CH:1]1C
broken C2–H3; formed C1–H3
barrier 34.6 ± 0.6 kcal/mol   ΔE = -0.3 ± 0.6 kcal/mol

CC1=C(C)[CH2:2][C:1](N)=C1F>>CC1=C(F)[CH:1](N)[CH:2]=C1C
broken C2–H3; formed C1–H3
barrier 38.6 ± 0.6 kcal/mol   ΔE = +5.4 ± 0.6 kcal/mol

CC1=[C:1](C)CC([NH2:2])=C1F>>CC1=C(F)C(=[NH:2])C[CH:1]1C
broken N2–H3; formed C1–H3
barrier 82.3 ± 0.7 kcal/mol   ΔE = -4.9 ± 0.6 kcal/mol

C=[C:1]=C(Br)[N:2]1[CH2:3][O:4]1>>C=[CH:1]/C(Br)=[N:2]\[CH:3]=[O:4]
broken N2–O4, C3–H5; formed C1–H5
barrier 20.0 ± 2.1 kcal/mol   ΔE = -79.2 ± 0.5 kcal/mol

C=[C:1]=C(Br)[N:2]1C[O:3]1>>C=[C:1]1C(Br)=[N:2]C[O:3]1
broken N2–O3; formed C1–O3
barrier 26.1 ± 2.1 kcal/mol   ΔE = -82.0 ± 0.5 kcal/mol

C=C=[C:1]([Br:2])[N:3]1[CH2:4][O:5]1>>C=C=[C:1]=[N:3][Br:2].[CH2:4]=[O:5]
broken C1–Br2, N3–C4, N3–O5; formed Br2–N3
barrier 41.0 ± 2.1 kcal/mol   ΔE = -6.2 ± 0.5 kcal/mol

CC1(C)N=C1[OH:3].NC([NH2:1])=[C:2]=C=O>>CC1(C)N=C1[OH:3].NC(=[NH:1])[CH:2]=C=O
broken N1–H4, O3–H5; formed C2–H5, H4–O3
barrier -5.1 ± 0.8 kcal/mol   ΔE = -7.0 ± 0.8 kcal/mol

OC[C:1]1(F)[CH2:2][O:3][O:4]1>>OC[C:1](F)=[O:4].[CH2:2]=[O:3]
broken C1–C2, O3–O4
barrier 27.9 ± 2.2 kcal/mol   ΔE = -62.0 ± 0.5 kcal/mol

O[CH2:1][C:2]1([F:3])COO1>>O/[CH:1]=[C:2]1\COO1.[FH:3]
broken C1–H4, C2–F3; formed F3–H4
barrier 68.2 ± 0.5 kcal/mol   ΔE = +25.3 ± 0.5 kcal/mol

F[C:2]1(C[OH:1])CO[O:3]1>>F[C:2]1(CO[OH:3])C[O:1]1
broken O1–H4, C2–O3; formed O1–C2, O3–H4
barrier 68.5 ± 0.5 kcal/mol   ΔE = +8.4 ± 0.5 kcal/mol